Hydrogen shift: 11 computed examples (gas phase, electronic energies; closed-shell steps only; machine-learned potential, ±0.8 kcal/mol)

(reaction energy; kcal/mol)
CN(C)c1cc(=O)[nH]c(=O)[nH]1 | CN(C)C1=CC(=O)[NH2+]C([O-])=N1 | 34.1
O=c1cc(-c2ccco2)[nH]c(=O)[nH]1 | O=C1C=C(c2ccco2)N=C([O-])[NH2+]1 | 42.5
CS(=O)(=O)c1cc(=O)[nH]c(=O)[nH]1 | CS(=O)(=O)C1=CC(=O)[NH2+]C([O-])=N1 | 43.1
CC(C)(C)c1cc(=O)[nH]c(=O)[nH]1 | CC(C)(C)C1=[NH+]C([O-])=NC(=O)C1 | 40.0
CCc1cc(=O)[nH]c(=O)[nH]1 | CCC1=[NH+]C([O-])=NC(=O)C1 | 41.5
C=CCc1cc(=O)[nH]c(=O)[nH]1 | C=CCC1=[NH+]C([O-])=NC(=O)C1 | 41.6
O=C(O)Cc1cc(=O)[nH]c(=O)[nH]1 | O=C(O)CC1=[NH+]C([O-])=NC(=O)C1 | 42.4
NC(=O)c1cc(=O)[nH]c(=O)[nH]1 | NC(=O)C1=[NH+]C([O-])=NC(=O)C1 | 46.6
O=C(O)c1cc(=O)[nH]c(=O)[nH]1 | O=C1C=C(C(=O)O)N=C([O-])[NH2+]1 | 49.1
CC(=O)Nc1cc(=O)[nH]c(=O)[nH]1 | CC(=O)NC1=CC(=O)[NH2+]C([O-])=N1 | 47.9
O=C1NC(=O)C(c2cccs2)N1 | O=C1N=C([O-])C(C2=CCC=[S+]2)N1 | 66.8